Easiest reactions found, calculated (gas phase, no zero-point energy; products apart; closed-shell steps only; machine-learned potential)

reactant: C=C1C=CC1(C)N
product: C=C=C/C=C(\C)N
barrier: 32.3 ± 0.5 kcal/mol
reaction energy: -1.5 ± 0.5 kcal/mol

reactant: C=C1C=CC1(C)N
product: C=C=C/C=C(/C)N
barrier: 43.4 ± 0.5 kcal/mol
reaction energy: -3.4 ± 0.5 kcal/mol

reactant: C=C1C=CC1(C)N
product: C=CC(=C)C(C)=N
barrier: 59.9 ± 2.1 kcal/mol
reaction energy: -14.8 ± 0.5 kcal/mol

reactant: C=C1C=CC1(C)N
product: CC1=C[C@H]2N[C@@]12C
barrier: 74.3 ± 0.5 kcal/mol
reaction energy: +21.7 ± 0.5 kcal/mol


reactant: CCSC[C@H]1CN[C@@H](C)O1
product: C/C=N\CC(O)CSCC
barrier: 58.3 ± 0.7 kcal/mol
reaction energy: +8.5 ± 0.7 kcal/mol

reactant: CCSC[C@H]1CN[C@@H](C)O1
product: C=CNCC(O)CSCC
barrier: 61.4 ± 0.7 kcal/mol
reaction energy: +11.6 ± 0.7 kcal/mol

reactant: CCSC[C@H]1CN[C@@H](C)O1
product: CCS/C=C/CNC(C)O
barrier: 67.6 ± 0.7 kcal/mol
reaction energy: +11.6 ± 0.7 kcal/mol

reactant: CCSC[C@H]1CN[C@@H](C)O1
product: C=COC(CN)CSCC
barrier: 74.3 ± 0.7 kcal/mol
reaction energy: +17.5 ± 0.7 kcal/mol

reactant: CCSC[C@H]1CN[C@@H](C)O1
product: CCSC/C=C/NC(C)O
barrier: 88.0 ± 0.7 kcal/mol
reaction energy: +6.6 ± 0.7 kcal/mol

reactant: CCSC[C@H]1CN[C@@H](C)O1
product: C/C=N/C.CCSCC=O
barrier: 95.8 ± 0.7 kcal/mol
reaction energy: +22.6 ± 0.7 kcal/mol


reactant: CC(C)C/C(=C/O)CO
product: C=C(C=O)CC(C)C.O
barrier: 33.4 ± 0.4 kcal/mol
reaction energy: +1.2 ± 0.4 kcal/mol

reactant: CC(C)C/C(=C/O)CO
product: CC(C)CC(C=O)CO
barrier: 66.6 ± 0.4 kcal/mol
reaction energy: -6.9 ± 0.4 kcal/mol